Isomers, calculated energies in kJ/mol (electronic energies, gas phase; best shapes found; ±2 kJ/mol)

C#CC(=N)[C@H](C)[C@@H](C)S  0
C#C/C(N)=C(\C)C(C)S  1
C=C=C(N)C(=C)C(C)S  8
C=C=C(N)[C@]1(C)C[C@@H]1S  41

CC(C)=C1CCC1=O  0
CC(C)=CCC=C=O  29
C=C(C)C1=C(O)CC1  56
CC(C)=C1CC=C1O  68

CCC1O/C(=C/O)C1=O  0
CCC1OC(C=O)=C1O  34
CCC(O)C(=O)C#CO  54
O/C=C1/O[C@H]2CC[C@@]12O  90

CN1CC(Cl)CC1=S  0
CN1CCC(Cl)C1=S  4
CSC1=NCC(Cl)C1  26
CN1CC(Cl)C=C1S  86
C[NH+]1CC(Cl)C=C1[S-]  125
C/N=C/C(Cl)CC=S  131

CCc1cnno1  0
C/C=C1/C=NNO1  118
C/C=C1\C=NNO1  124
C1=NNOC12CC2  192
CCc1[c-][nH+]no1  202
CCC=C=NN=O  226

CSC(C)(F)Cl  0
CSCC(F)Cl  13
CSC(F)CCl  16